Calculated reaction energies (electronic energies, gas phase; products apart; closed-shell steps only)

From CNC1C=CON1N

| product | reaction energy (kcal/mol) |
|---|---|
| CNC(CC=O)N=N | -24.9 ± 0.6 |
| CN/C(=C/C=O)NN | -45.8 ± 0.6 |
| C=N.NN1C=CCO1 | +24.2 ± 0.6 |


From C=C/C=C(\SC)C(S)=C=O

| product | reaction energy (kcal/mol) |
|---|---|
| C=CC/C(=[S+]\C)C([S-])=C=O | +13.8 ± 0.7 |
| C=C/C=C(\SC)C(=S)C=O | +0.7 ± 0.7 |
| C=C/C=C([S+]=C)/C(S)=C/[O-] | +37.8 ± 2.1 |
| CC/C=C\C(=S)C(S)=C=O | -4.6 ± 0.7 |
| CSC(=C=C=O)/C=C/CS | +8.5 ± 0.7 |
| C=C/C=C/C(S)=C=O.C=S | +33.6 ± 0.7 |


From C=NN(C)CC(C)(C)O

| product | reaction energy (kcal/mol) |
|---|---|
| C=NN(C)C=C(C)C.O | +15.2 ± 0.6 |
| C=[NH+][N-]C.CCC(C)=O | +31.5 ± 0.6 |
| C=NN(C)C.CC(C)=O | +13.7 ± 0.6 |
| C.C=NN(C)CC(C)=O | +11.9 ± 0.6 |


From CC(C)C(O)N(C)P

| product | reaction energy (kcal/mol) |
|---|---|
| CC(C)C=O.CNP | +12.2 ± 0.6 |
| C/N=C/C(C)C.OP | +9.8 ± 0.6 |
| CC(C)=CO.CNP | +19.4 ± 0.6 |
| CC(C)/C=N/P.CO | +21.6 ± 0.6 |


From C=C1OC(=O)[C@@H]2CCOC[C@@H]12

| product | reaction energy (kcal/mol) |
|---|---|
| C=C1OC(=O)[C@H](CC=O)[C@H]1C | -5.7 ± 0.4 |
| CC(=O)C1COCCC1=C=O | +16.4 ± 0.5 |
| C=C=C1COCCC1C(=O)O | +18.1 ± 0.4 |


From NC1=C(CO)OCC1

| product | reaction energy (kcal/mol) |
|---|---|
| C=C1OCCC1=N.O | +4.0 ± 0.6 |
| NC1(C(=O)CO)CC1 | +0.1 ± 0.6 |
| N=C1CCOC1CO | -5.1 ± 0.6 |
| N[C@@H]1CCO[C@]12CO2 | +11.3 ± 0.6 |
| N=C1CCO/C1=C/O.[H][H] | +21.4 ± 0.6 |
| CCOC(=C=N)CO | +27.1 ± 0.6 |